Calculated reactions, lowest barriers found (electronic energies, gas phase; products apart; closed-shell steps only)

# CC(N)(CCl)SNN

| product | barrier (kJ/mol) | reaction energy (kJ/mol) |
|---|---|---|
| CC(N)(S)CCl.N=N | 192 ± 9 | 57 ± 2 |
| CC([NH3+])([CH-]Cl)SNN | 291 ± 2 | 233 ± 2 |


# C=C1CCC1(N)S

| product | barrier (kJ/mol) | reaction energy (kJ/mol) |
|---|---|---|
| C=C1CCC1([NH3+])[S-] | 138 ± 2 | 95 ± 2 |
| NC1=C(CS)CC1 | 163 ± 2 | -8 ± 2 |
| C=C(CC)C(N)=S | 245 ± 2 | -103 ± 2 |
| C[C@]12CC[C@@]1(S)N2 | 324 ± 2 | 38 ± 2 |


# CN(C)[C@H]1CCC=C[C@H]1N

| product | barrier (kJ/mol) | reaction energy (kJ/mol) |
|---|---|---|
| CN(C)[C@H]1CC[C@@H]2C[C@H]1N2 | 335 ± 9 | 59 ± 3 |
| CN(C)CCC/C=C\C=N | 452 ± 3 | 60 ± 3 |